Computed reactions, easiest found (gas phase, no zero-point energy; products apart; machine-learned potential, ±0.02 eV)

reactant: CC(=O)[C@H]1[C@H]2[C@@H](Br)[C@@H]12
product: CC(=O)/C=C\C=C\Br
barrier: 1.97 eV
reaction energy: -1.26 eV

reactant: CC(=O)[C@H]1[C@H]2[C@@H](Br)[C@@H]12
product: C/C(O)=C1/[C@@H]2[C@H](Br)[C@H]12
barrier: 2.92 eV
reaction energy: +0.66 eV

reactant: CC(=O)[C@H]1[C@H]2[C@@H](Br)[C@@H]12
product: C=C(O)[C@H]1[C@H]2[C@@H](Br)[C@@H]12
barrier: 3.04 eV
reaction energy: +0.52 eV

reactant: CC(=O)[C@H]1[C@H]2[C@@H](Br)[C@@H]12
product: BrC1[C@@H]2C[C@@H]12.C=C=O
barrier: 3.87 eV
reaction energy: +1.07 eV